Calculated reactions, lowest barriers found (gas phase, electronic energies; products apart; closed-shell steps only)

{"reactant": "C#CC/C=[NH+]\\[BH2-]C", "reactions_kj_mol": [{"product": "C#CCCNBC", "reaction_energy": -150, "barrier": 110, "error": 2, "type": "[1,3] hydrogen shift"}, {"product": "C#C/C=C/NBC.[H][H]", "reaction_energy": -22, "barrier": 116, "error": 2, "type": "loss of hydrogen"}, {"product": "B/N=C\\CC#C.C", "reaction_energy": 0, "barrier": 211, "error": 2, "type": "loss of methane"}, {"product": "C[BH2-]C1=C[NH+]=CC1", "reaction_energy": 18, "barrier": 254, "error": 2}, {"product": "BNC1C/C1=C/C", "reaction_energy": -88, "barrier": 278, "error": 2}, {"product": "C#[N+][BH2-]C.C=C=C", "reaction_energy": 98, "barrier": 466, "error": 9}]}

---

{"reactant": "C#CC(C)NS", "reactions_kj_mol": [{"product": "CC1[C-]=C[NH+]1S", "reaction_energy": 254, "barrier": 266, "error": 2, "type": "ring closure (ring of 4)"}, {"product": "C#C.C/C=N\\S", "reaction_energy": 79, "barrier": 314, "error": 2, "type": "loss of acetylene"}, {"product": "C#C.C/C=N/S", "reaction_energy": 77, "barrier": 333, "error": 2, "type": "loss of acetylene"}]}

---

{"reactant": "C=C(C)C(O)(CO)CF", "reactions_kj_mol": [{"product": "CC1(C)OCC1(O)CF", "reaction_energy": 20, "barrier": 280, "error": 3}, {"product": "C=C(C)/C(=C\\F)CO.O", "reaction_energy": 67, "barrier": 310, "error": 3, "type": "loss of water"}, {"product": "C[C@H]1COC[C@]1(O)CF", "reaction_energy": -29, "barrier": 326, "error": 3}, {"product": "C=CC.O=C(CO)CF", "reaction_energy": 66, "barrier": 376, "error": 3, "type": "loss of propene"}, {"product": "C=C(C)C(O)CF.C=O", "reaction_energy": 97, "barrier": 420, "error": 3, "type": "loss of formaldehyde"}]}